Isomers by computed energy, kcal/mol (gas phase, electronic energies; best shapes found; from a machine-learned potential)

C[C@@](O)(F)[C@]1(O)CN1  0
C/C(=N/O)C(C)(O)F  15 ± 1
C=C(NO)C(C)(O)F  26 ± 1
C[C@@]1(F)O[C@@]1(C)NO  36 ± 1

NOC1C=CCNS1  0
N=C/C=C\C(S)ON  5 ± 1
NO/C=C/CCN=S  31 ± 2
[NH3+]OC1=C[CH-]CNS1  59 ± 1

CC(O)(F)CF  0
OC(CF)CF  13 ± 1
OCC(F)CF  14 ± 1

CCC1(C[SiH3])CCCO1  0
CC[C@@H]1CCCO[C@@H]1[SiH3]  6 ± 1
CC/C(=C/[SiH3])CCCO  12 ± 1
CCC1(CCCO)C[SiH2]1  23 ± 1